Easiest reactions found, calculated (gas phase, electronic energies; closed-shell steps only; machine-learned potential, ±3 kJ/mol)

Start: C=C1[C@@H]2[C@@H](F)[C@H](N1N)P2O
  CC1=C[C@@H](F)[C@@H](P=O)N1N   reaction energy -39 kJ/mol, barrier 76 kJ/mol
  CC1=[N+]([NH-])[C@H]2[C@H](F)[C@@H]1P2O   reaction energy 61 kJ/mol, barrier 205 kJ/mol
  C=C1[C@@H](P=O)[C@@H](F)CN1N   reaction energy -44 kJ/mol, barrier 301 kJ/mol

---

Start: C[BH-](C#N)[S+]1C=C(CO)C1
  C=C(/C=[S+]/[BH-](C)C#N)CO   reaction energy -11 kJ/mol, barrier 121 kJ/mol
  C=C(/C=[S+]\[BH-](C)C#N)CO   reaction energy 5 kJ/mol, barrier 142 kJ/mol
  C=C(CO)CSB(C)C#N   reaction energy -136 kJ/mol, barrier 229 kJ/mol
  C[BH-]1C(=N)C2/C(=C/O)C[S+]12   reaction energy 74 kJ/mol, barrier 241 kJ/mol
  C[BH-]1C(=N)C2/C(=C\O)C[S+]12   reaction energy 52 kJ/mol, barrier 244 kJ/mol

---

Start: C=C=C1C[C@@H](C)C[C@]1(N)CC
  C=CCC(N)(CC)C(=C)C=C   reaction energy 45 kJ/mol, barrier 268 kJ/mol
  C=C=C(CC(C)C)C(=N)CC   reaction energy 27 kJ/mol, barrier 408 kJ/mol